Easiest reactions found, calculated (gas phase, electronic energies; reactants and products apart; closed-shell steps only)

reaction, barrier, reaction energy (kJ/mol)
C#CC(Br)(CN)CCl>>Br.C#C/C(=C\N)CCl  210 ± 2  36 ± 2
C#CC(Br)(CN)CCl>>C=C=C(Br)CCl.C=N  213 ± 2  103 ± 2
C#CC(Br)(CN)CCl>>Br.C#C/C(=C/Cl)CN  214 ± 2  75 ± 2
C#CC(Br)(CN)CCl>>Br.C#C/C(=C/N)CCl  221 ± 9  42 ± 2
C#CC(Br)(CN)CCl>>NCC1(CCl)C=C1Br  269 ± 9  78 ± 2
C#CC(Br)(CN)CCl>>C#CC(Cl)(Br)CCN  313 ± 3  32 ± 2
C#CC(Br)(CN)CCl>>ClCC12CNC[C-]1[Br+]2  317 ± 9  159 ± 2
C#CC(Br)(CN)CCl>>ClCC1(Br)C=CNC1  342 ± 2  -130 ± 2
CC1(C)CNSNC1>>CC1(C)CN[NH+]([S-])C1  249 ± 9  127 ± 2
CC1(C)CNSNC1>>CC(C)(C=N)C[NH2+][S-]  267 ± 2  84 ± 2
CC1(C)CNSNC1>>CC(C)(CN)CN=S  269 ± 2  110 ± 9
CC1(C)CNSNC1>>CCC1(C)CNS1=N  456 ± 2  145 ± 2
CC1(C)CNSNC1>>C=NSNCC(C)C  487 ± 2  74 ± 2
CC1CSC(NO)=C1F>>C[C@H]1C[C@@]1(F)C(=S)NO  233 ± 9  11 ± 3
CC1CSC(NO)=C1F>>CC(C)=C(F)C(=S)NO  284 ± 3  -25 ± 3
CC1CSC(NO)=C1F>>C=C(C)C(F)C(=S)NO  305 ± 3  -14 ± 3
CC1CSC(NO)=C1F>>CC/C=C(/F)C(=S)NO  324 ± 3  -13 ± 3
CC1CSC(NO)=C1F>>CC(CS)C(F)=C=NO  325 ± 3  98 ± 3
CC1CSC(NO)=C1F>>CC1CSNC(O)=C1F  334 ± 3  -126 ± 3
C/C=C/C=N/C.CC[SiH2]CN>>CC/C=C\N(C)[SiH](CC)CN  106 ± 3  -140 ± 3
C/C=C/C=N/C.CC[SiH2]CN>>CC[Si@H](CN)[C@H](C)/C=C\NC  142 ± 3  -97 ± 3
C/C(Cl)=C\SC1CN1>>C1=NC1.CC(Cl)C=S  204 ± 2  135 ± 2
C/C(Cl)=C\SC1CN1>>C=CNC(C)(Cl)C=S  229 ± 2  -57 ± 2
C/C(Cl)=C\SC1CN1>>CC(Cl)(C=S)CC=N  235 ± 3  -72 ± 2
C/C(Cl)=C\SC1CN1>>CC#CSC1CN1.Cl  299 ± 2  126 ± 2
C/C(Cl)=C\SC1CN1>>C=C=CSC1CN1.Cl  306 ± 2  137 ± 2
C/C(Cl)=C\SC1CN1>>C1=CN1.CC(Cl)C=S  324 ± 2  275 ± 2
CC[C@]12C[C@@]1([SiH3])C2=O>>C=C(CC)C([SiH3])=C=O  159 ± 2  -107 ± 2
CC[C@]12C[C@@]1([SiH3])C2=O>>C=C([SiH3])C(=C=O)CC  202 ± 2  -68 ± 2
CC/C=C(/Cl)C(C)=C=O>>C=C/C(Cl)=C(/C)C(C)=O  242 ± 3  -27 ± 3
CC/C=C(/Cl)C(C)=C=O>>CC1=C(Cl)CC(C)C1=O  301 ± 9  -134 ± 3
CO[C@]1(O)NO[C@@H](O)CO1>>COC(=O)NOC(O)CO  178 ± 3  -64 ± 3
CO[C@]1(O)NO[C@@H](O)CO1>>CO/C(O)=N\OC(O)CO  225 ± 3  17 ± 3